Loss of ethane, calculated reaction energy and barrier (gas phase, no zero-point energy; products apart; closed-shell steps only)

reaction energy, barrier in kJ/mol
CCC/C(O)=C(C)/C(C)=C/[SiH3]>>C=C(O)C(=C)/C(C)=C/[SiH3].CC  99 ± 3  318 ± 9
CC[C@@H](N)[C@](C)(F)CS>>CC.CC(F)(C=N)CS  84 ± 3  430 ± 3
CB[C@@H](C)[C@@H](C)CC>>CB/C(C)=C\C.CC  74 ± 2  374 ± 2
CCC(O)(Cl)NC(N)=C(C)C>>CC.CC(C)=C(N)NC(=O)Cl  9 ± 3  371 ± 3
CCC(O)(CC)PCl>>CC.CCC(=O)PCl  66 ± 2  387 ± 2
CCC(N)CC(=O)C=O>>CC.N=CCC(=O)C=O  83 ± 3  434 ± 3
CC[C@@H](O)C[C@@H](O)C=O>>CC.O=CCC(O)C=O  68 ± 2  408 ± 2
CCS/C(=N\C)NC>>C=NC(=S)NC.CC  37 ± 2  266 ± 2
CCC(C)(C)OS>>C=C(C)OS.CC  108 ± 2  477 ± 2